Easiest reactions found, calculated (electronic energies, gas phase; products apart)

**O=C(Cl)CC(F)(F)F**
  Cl.O=C=CC(F)(F)F   activation energy 218 ± 2 kJ/mol, energy change 112 ± 2 kJ/mol
  F.O=C(Cl)C=C(F)F   activation energy 296 ± 2 kJ/mol, energy change 117 ± 2 kJ/mol
  C=C(F)F.O=C(F)Cl   activation energy 313 ± 2 kJ/mol, energy change 147 ± 2 kJ/mol
  O/C(Cl)=C\C(F)(F)F   activation energy 315 ± 2 kJ/mol, energy change 72 ± 2 kJ/mol


**O=C(Cl)Cc1ccc(C(F)(F)F)cc1**
  Cl.O=C=Cc1ccc(C(F)(F)F)cc1   activation energy 192 ± 4 kJ/mol, energy change 103 ± 4 kJ/mol
  O/C(Cl)=C\c1ccc(C(F)(F)F)cc1   activation energy 318 ± 4 kJ/mol, energy change 62 ± 4 kJ/mol


**COCC(=O)Cl**
  COC=C=O.Cl   activation energy 221 ± 2 kJ/mol, energy change 160 ± 2 kJ/mol
  COCCl.[C-]#[O+]   activation energy 254 ± 2 kJ/mol, energy change 31 ± 2 kJ/mol
  C=C(O)Cl.C=O   activation energy 282 ± 2 kJ/mol, energy change 110 ± 2 kJ/mol
  COC(=O)CCl   activation energy 286 ± 2 kJ/mol, energy change -53 ± 2 kJ/mol
  Cl.O=C1COC1   activation energy 296 ± 2 kJ/mol, energy change 104 ± 2 kJ/mol
  CO/C=C(/O)Cl   activation energy 322 ± 2 kJ/mol, energy change 84 ± 2 kJ/mol
  C.O=CC(=O)Cl   activation energy 375 ± 9 kJ/mol, energy change 26 ± 2 kJ/mol